Loss of hydrogen chloride, calculated (electronic energies, gas phase; products apart; closed-shell steps only; ±0.6 kcal/mol)

(barrier, reaction energy; kcal/mol)
O=CC(S)CCCl | C=CC(S)C=O.Cl | 64.2 | 21.2
CN1C=C(N)CC1(C)Cl | Cc1cc(N)cn1C.Cl | 10.8 | 0.0
CN(C)P(Cl)CCO | CN(C)/P=C/CO.Cl | 46.8 | 39.3
O=C(Cl)C1OC/C(=C/Cl)S1 | Cl.O=C=C1OC/C(=C/Cl)S1 | 56.2 | 40.1
C#CC(Cl)(C#C)NC | C#CC(C#C)=NC.Cl | 19.2 | 6.9
COC(=O)C(N)(O)Cl | COC(=O)C(N)=O.Cl | 11.3 | -2.7